Calculated reactions, lowest barriers found (electronic energies, gas phase; products apart; closed-shell steps only)

Reactant: C=CCSCS(C)(=O)=O
Product: C=CC.CS(=O)(=O)C=S
Reaction energy: 118 ± 3 kJ/mol
Barrier: 166 ± 3 kJ/mol

Reactant: C=CCSCS(C)(=O)=O
Product: C=CCSC=S(C)(=O)O
Reaction energy: 185 ± 3 kJ/mol
Barrier: 253 ± 3 kJ/mol

Reactant: C=CCSCS(C)(=O)=O
Product: C=CCSCS(=C)(=O)O
Reaction energy: 200 ± 3 kJ/mol
Barrier: 276 ± 3 kJ/mol

Reactant: C=CCSCS(C)(=O)=O
Product: CS1(=O)=CSCCCO1
Reaction energy: 120 ± 3 kJ/mol
Barrier: 283 ± 3 kJ/mol

Reactant: C=CCSCS(C)(=O)=O
Product: C=S1(=O)CSCCCO1
Reaction energy: 165 ± 3 kJ/mol
Barrier: 302 ± 4 kJ/mol

Reactant: C=CCSCS(C)(=O)=O
Product: C=CCSOS(=C)(C)=O
Reaction energy: 255 ± 3 kJ/mol
Barrier: 409 ± 3 kJ/mol

Reactant: CC(=O)C1C=C1S
Product: C/C(O)=C\C=C=S
Reaction energy: -80 ± 2 kJ/mol
Barrier: 101 ± 2 kJ/mol

Reactant: CC(=O)C1C=C1S
Product: C/C([O-])=C/C=C=[SH+]
Reaction energy: 58 ± 2 kJ/mol
Barrier: 113 ± 2 kJ/mol

Reactant: CC(=O)C1C=C1S
Product: CC(=O)/C=C/C=S
Reaction energy: -133 ± 2 kJ/mol
Barrier: 201 ± 2 kJ/mol

Reactant: CC(=O)C1C=C1S
Product: CC(=O)CC=C=S
Reaction energy: -108 ± 2 kJ/mol
Barrier: 212 ± 2 kJ/mol

Reactant: CC(=O)C1C=C1S
Product: C=C(O)C1C=C1S
Reaction energy: 48 ± 2 kJ/mol
Barrier: 285 ± 2 kJ/mol

Reactant: COC(=O)C1C=C1CO
Product: CO[C@@]1(O)OCC2=C[C@@H]21
Reaction energy: 128 ± 2 kJ/mol
Barrier: 216 ± 2 kJ/mol

Reactant: COC(=O)C1C=C1CO
Product: CO[C@@]1(O)OCC2=C[C@H]21
Reaction energy: 128 ± 2 kJ/mol
Barrier: 232 ± 2 kJ/mol

Reactant: COC(=O)C1C=C1CO
Product: CO.O=C1OCC2=CC12
Reaction energy: 146 ± 2 kJ/mol
Barrier: 251 ± 2 kJ/mol

Reactant: COC(=O)C1C=C1CO
Product: CO/C(O)=C1C=C\1CO
Reaction energy: 176 ± 2 kJ/mol
Barrier: 349 ± 2 kJ/mol

Reactant: CC1=CC/C1=C\CP
Product: CC1=C(C2CP2)CC1
Reaction energy: -17 ± 2 kJ/mol
Barrier: 213 ± 2 kJ/mol

Reactant: CC1=CC/C1=C\CP
Product: C[C@@]12C[C@@H]1/C2=C\CP
Reaction energy: 105 ± 2 kJ/mol
Barrier: 344 ± 9 kJ/mol

Reactant: C/C=C(/OCS)C(C)O
Product: C/C=C(/O)C(C)O.C=S
Reaction energy: 70 ± 3 kJ/mol
Barrier: 168 ± 3 kJ/mol

Reactant: C/C=C(/OCS)C(C)O
Product: C=C/C(=C\C)OCS.O
Reaction energy: 51 ± 3 kJ/mol
Barrier: 312 ± 3 kJ/mol

Reactant: C/C=C(/OCS)C(C)O
Product: C.C=C/C(=C\O)OCS
Reaction energy: 95 ± 3 kJ/mol
Barrier: 376 ± 3 kJ/mol

Reactant: N#CCCSCCCl
Product: C=CSCCC#N.Cl
Reaction energy: 70 ± 2 kJ/mol
Barrier: 259 ± 2 kJ/mol

Reactant: N#CCCSCCCl
Product: C=CC#N.SCCCl
Reaction energy: 94 ± 2 kJ/mol
Barrier: 296 ± 2 kJ/mol

Reactant: N#CCCSCCCl
Product: C=CCl.N#CCCS
Reaction energy: 99 ± 2 kJ/mol
Barrier: 311 ± 3 kJ/mol

Reactant: N#CCCSCCCl
Product: N=C1CCSC1CCl
Reaction energy: -11 ± 2 kJ/mol
Barrier: 383 ± 2 kJ/mol

Reactant: CSCSCCl
Product: C=S.CSCCl
Reaction energy: 106 ± 2 kJ/mol
Barrier: 293 ± 9 kJ/mol

Reactant: CSCSCCl
Product: CCl.CSC=S
Reaction energy: 44 ± 2 kJ/mol
Barrier: 314 ± 9 kJ/mol

Reactant: CC1=C(O)N=CC1
Product: CC1=CCN=C1O
Reaction energy: -36 ± 2 kJ/mol
Barrier: 108 ± 2 kJ/mol

Reactant: CC1=C(O)N=CC1
Product: CC1C=CN=C1O
Reaction energy: -15 ± 2 kJ/mol
Barrier: 127 ± 2 kJ/mol

Reactant: CC1=C(O)N=CC1
Product: CC1=C([O-])[NH+]=CC1
Reaction energy: 78 ± 2 kJ/mol
Barrier: 205 ± 2 kJ/mol

Reactant: CC1=C(O)N=CC1
Product: CC1CC=NC1=O
Reaction energy: -43 ± 2 kJ/mol
Barrier: 286 ± 2 kJ/mol

Reactant: CC1=C(O)N=CC1
Product: C=C1CCN=C1O
Reaction energy: -14 ± 2 kJ/mol
Barrier: 314 ± 2 kJ/mol